Isomers by computed energy, kJ/mol (gas phase, electronic energies; best shapes found; from a machine-learned potential, ±1.8 kJ/mol)

C1=CCSNC1  0
C=C1CNSC1  10
C1NS[C@H]2C[C@@H]12  32
C=NSC1CC1  85